[R]C(C)Cl with methylborane: computed barriers against R (electronic energies, gas phase; relative to separate molecules; lowest routes found; from a machine-learned potential, ±0.02 eV)

R = silyl: BC.CC([SiH3])Cl → BCC([SiH3])Cl.C

barrier, eV
BC.CC([SiH3])Cl → BCC([SiH3])Cl.C: 1.34
BC.CCCl → BCCCl.C: 1.35
BC.CC(Cl)C(=O)O → BCC(Cl)C(=O)O.C: 1.49
BC.CC(Cl)CF → BCC(Cl)CF.C: 1.53
BC.CC(Cl)C1CC1 → BCC(Cl)C1CC1.C: 1.54
BC.CC(Cl)S(C)(=O)=O → BCC(Cl)S(C)(=O)=O.C: 1.63